Calculated reaction energies (electronic energies, gas phase; closed-shell steps only; machine-learned potential, ±2 kJ/mol)

C=C(CC)[C:1]1(C)N[O:2]1>>C=C(CC)/[C:1](C)=[NH+]/[O-:2]
broken C1–O2
reaction energy -41 kJ/mol